Easiest reactions found, calculated (electronic energies, gas phase; products apart)

product, barrier, reaction energy (kcal/mol)

Start: CC/C(CO)=C(/C)CCl
C=C(C)/C(=C/C)CO.Cl	46.4 ± 0.6	15.1 ± 0.6  (loss of hydrogen chloride)
C=C(CC)C(=C)CCl.O	66.8 ± 0.7	9.3 ± 0.6  (loss of water)
C.C=C(CO)/C(C)=C/Cl	82.5 ± 0.6	16.5 ± 0.6  (loss of methane)
C=C(CC)/C(C)=C\Cl.O	87.3 ± 0.6	10.2 ± 0.6  (loss of water)

---

Start: C=C=C1CCC1(C=O)CN
C=C=C1CC/C1=C\O.C=N	43.6 ± 0.7	33.5 ± 0.7
C=C(C=O)CN.C=C=C=C	56.1 ± 2.1	28.3 ± 0.7  (retro-[2+2] cycloaddition)
C=C1C2=CC[C@]2(CN)[C@@H]1O	69.8 ± 0.7	32.8 ± 0.7
C=CC1=CCC1(C=O)CN	86.8 ± 0.7	-12.7 ± 0.7  ([1,3] hydrogen shift)
C=C=C1CC[C@]12CN[C@H]2O	89.2 ± 0.7	12.3 ± 0.7
C=C=C1CCC1C=O.C=N	98.1 ± 0.7	25.7 ± 0.7